Easiest reactions found, calculated (gas phase, no zero-point energy; reactants and products apart; closed-shell steps only)

reaction, barrier, reaction energy (kJ/mol)
CC(F)c1ccc(F)cc1>>C=Cc1ccc(F)cc1.F  248 ± 3  56 ± 3
CC(F)c1ccc(F)cc1>>CC(F)=C1C=CC(F)C=C1  408 ± 3  108 ± 3
CC(F)c1ccc(F)cc1>>CC(F)C1=CCC(F)=C=C1  449 ± 3  312 ± 3
O=C(CCO)O/N=C/CCl>>N#CCCl.O=C(O)CCO  164 ± 3  -128 ± 3
O=C(CCO)O/N=C/CCl>>OC1(O/N=C/CCl)CCO1  244 ± 3  83 ± 3
O=C(CCO)O/N=C/CCl>>O=C1CCOC(CCl)NO1  274 ± 3  -6 ± 3
O=C(CCO)O/N=C/CCl>>O=C(CCO)ON/C=C/Cl  283 ± 3  47 ± 3
O=C(CCO)O/N=C/CCl>>O=NC(CCl)C(=O)CCO  300 ± 3  105 ± 3
O=C(CCO)O/N=C/CCl>>O=C=CCO.O=NCCCl  339 ± 3  215 ± 3
C=CC/C=N/OC(C)=O>>C=CCC#N.CC(=O)O  149 ± 3  -148 ± 3
C=CC/C=N/OC(C)=O>>C=CC/C=N/OC(=C)O  308 ± 3  93 ± 3
C=CC/C=N/OC(C)=O>>C=C=O.C=CCCN=O  336 ± 3  210 ± 3
CC(=O)O/N=C/CO>>CC(=O)O.N#CCO  157 ± 2  -132 ± 2
CC(=O)O/N=C/CO>>CC(=O)ON/C=C/O  274 ± 2  29 ± 2
CC(=O)O/N=C/CO>>C=C=O.O=NCCO  337 ± 2  208 ± 2
CC(=O)O/N=C/CO>>C=NOC(C)=O.C=O  412 ± 2  94 ± 2
NNC(N)PO.SC1=CPCS1>>N[C@H](NN[C@@H]1PCS[C@H]1S)PO  226 ± 4  -57 ± 4
NNC(N)PO.SC1=CPCS1>>NN[C@H](N)PO[C@@H]1PCS[C@H]1S  248 ± 4  -21 ± 4
C=CN1CCCN(N=C)C1>>C#N.C=CN1CCCNC1  259 ± 3  -53 ± 3
C=CN1CCCN(N=C)C1>>C=NN1CCCN2CCC21  338 ± 3  22 ± 3
C=CN1CCCN(N=C)C1>>C=CCN(C=C)CNN=C  347 ± 3  64 ± 3
C[C@H](O)C(=S)[C@H](O)N(C)N>>C=CC(=S)C(O)N(C)N.O  331 ± 3  62 ± 3
C[C@H](O)C(=S)[C@H](O)N(C)N>>CC(O)C(=S)C=O.CNN  339 ± 3  88 ± 3
C[C@H](O)C(=S)[C@H](O)N(C)N>>CC=O.CN(N)C(O)C=S  402 ± 3  96 ± 3
Nc1ccc(CCF)cc1>>C=Cc1ccc(N)cc1.F  258 ± 3  45 ± 3
Nc1ccc(CCF)cc1>>N=C1C=CC(CCF)=CC1  341 ± 3  115 ± 3
C#CC1(C)SS1.C=C(S)C1CN1>>C=C(CC(=S)C1CN1)C1(C)SS1  89 ± 4  -186 ± 4
C#CC1(C)SS1.C=C(S)C1CN1>>CC1(/C=C/CC(=S)C2CN2)SS1  112 ± 4  -194 ± 4
C#CC1(C)SS1.C=C(S)C1CN1>>C=C(C/C(S)=C1\CN1)C1(C)SS1  148 ± 4  -132 ± 4
C#CC1(C)SS1.C=C(S)C1CN1>>C=C(S)[C@H]1N[C@@H]1CC1=C(C)SS1  321 ± 9  -199 ± 4
CC(=O)CC(F)CCO>>CC(=O)/C=C/CCO.F  234 ± 3  51 ± 3
CC(=O)CC(F)CCO>>CC(=O)C/C=C/CO.F  246 ± 3  62 ± 3
CC(=O)CC(F)CCO>>C/C(O)=C/C(F)CCO  276 ± 3  35 ± 3
CC(=O)CC(F)CCO>>C=CC(F)CC(C)=O.O  290 ± 3  55 ± 3
CC(=O)CC(F)CCO>>C=C(O)CC(F)CCO  292 ± 3  48 ± 3
CC(=O)CC(F)CCO>>CC(=O)OCCC(C)F  331 ± 3  -61 ± 3
CC(=O)CC(F)CCO>>C=C=O.CC(F)CCO  389 ± 3  108 ± 3
CC(=O)CC(F)CCO>>C=O.CC(=O)CC(C)F  396 ± 3  73 ± 3
C=C(C)C(F)CC(C)C>>C=C(C)/C=C/C(C)C.F  246 ± 3  39 ± 3
C=C(C)C(F)CC(C)C>>C=C(C)/C=C\C(C)C.F  264 ± 3  56 ± 3
C=C(C)C(F)CC(C)C>>CC(C)C[C@]1(F)C[C@@H]1C  332 ± 3  34 ± 3
C=C(C)C(F)CC(C)C>>CC(C)[C@H]1C[C@@H](C)[C@H]1F  349 ± 9  15 ± 3
C=C(C)C(F)CC(C)C>>C[C@H]1C[C@@H](F)C(C)(C)C1  394 ± 3  -71 ± 3
C=CC1=CCC1NC>>C=CC(C=C)=CNC  105 ± 2  -44 ± 2
C=CC1=CCC1NC>>C/C=C1\C=CC1NC  343 ± 3  12 ± 2